Isomers, calculated energies in kcal/mol (gas phase, no zero-point energy; best shapes found; ±0.6 kcal/mol)

CC1(O)N=CCc2occc21 < CC(=O)c1ccoc1CC=N < CC(=O)/N=C\Cc1ccco1 < CC1(O)N=CC=C2OCC=C21
0.0, 3.1, 3.3, 7.7

CC1=NCCCC1=O < CC1=NCCC=C1O < CC1=C(O)CCC=N1 < C=C1NCCC=C1O < CC1=C(O)C=CCN1 < CC1=C(O)CC2CN12 < C[C-]1[NH+]=CCC=C1O
0.0, 8.9, 9.8, 13.0, 16.4, 30.9, 38.4

N=C/C=C1/SC1=O < N=C/C=C1\SC1=O < N=CC1C(=O)C1=S
0.0, 0.1, 31.7

CCNC(=S)NCl < CCN/C(S)=N\Cl < CCSC(=N)NCl < CC[NH2+]/C([S-])=N/Cl < CC/N=C(/S)NCl < CC/N=C(\[S-])[NH2+]Cl
0.0, 6.9, 10.9, 20.3, 20.5, 33.5

FC(F)C1C=CC=CC=C1 < FC(F)C1=CC=CCC=C1 < F[C@@H]1[C@@H]2C=C[C@H]1[C@H](F)C=C2 < FC(F)[C@H]1[C@@H]2C=CC=C[C@@H]21 < FC(F)[C@@H]1[C@@H]2C=CC=C[C@@H]21 < FC(F)[C@@H]1[C@@H]2C=C[C@H]3[C@@H]2[C@H]31 < FC(F)[C@@H]1C=C[C@@H]2C=C[C@H]21
0.0, 0.2, 1.3, 4.6, 5.5, 26.2, 57.9

CCSC(C)=S < CC(=S)CCS < CC1(S)CCS1 < C=C(S)CCS < C[C-]1CC[S+]1S
0.0, 8.0, 8.8, 11.7, 47.9